[1,3] shift of a group, calculated (gas phase, electronic energies; closed-shell steps only)

(barrier; kJ/mol)
CO/C(Br)=N/C(=O)Cl | COC(Cl)(Br)N=C=O | 113 ± 3
O=C(Br)SNO | ONOC(=S)Br | 254 ± 9
C=CC(O)(Br)CCCC | CCCC/C(O)=C\CBr | 130 ± 3
CN[C@@H](C)[C@H]([SiH3])/C=N/C=S | CNC(C)/C=C/N([SiH3])C=S | 114 ± 3